Easiest reactions found, calculated (electronic energies, gas phase; products in contact; closed-shell steps only)

{"reactant": "CC=[NH2+]", "reactions_kcal_mol": [{"product": "C1C[NH2+]1", "reaction_energy": 19.6, "barrier": 73.1, "error": 0.2}, {"product": "C=C[NH3+]", "reaction_energy": 13.6, "barrier": 83.1, "error": 0.3, "type": "[1,3] hydrogen shift"}, {"product": "C.C#[NH+]", "reaction_energy": 49.6, "barrier": 92.3, "error": 0.2, "type": "loss of methane"}, {"product": "CC#[NH+].[H][H]", "reaction_energy": 45.0, "barrier": 98.9, "error": 0.2, "type": "loss of hydrogen"}]}

{"reactant": "CC(=[NH2+])CCO", "reactions_kcal_mol": [{"product": "C=CC(C)=[NH2+].O", "reaction_energy": 3.6, "barrier": 50.1, "error": 0.4, "type": "loss of water"}, {"product": "C[C@H]1C[C@@H](O)[NH2+]1", "reaction_energy": 15.4, "barrier": 52.4, "error": 0.4}, {"product": "CC(=N)CC[OH2+]", "reaction_energy": 43.3, "barrier": 53.4, "error": 0.4, "type": "[1,5] hydrogen shift"}, {"product": "C=O.CC(C)=[NH2+]", "reaction_energy": 14.1, "barrier": 66.2, "error": 0.4, "type": "loss of formaldehyde"}, {"product": "CC(=[NH2+])C(C)O", "reaction_energy": 0.8, "barrier": 67.4, "error": 0.4}, {"product": "CC#N.CC[OH2+]", "reaction_energy": 19.4, "barrier": 90.9, "error": 0.4}]}

{"reactant": "CC(C)=[NH2+]", "reactions_kcal_mol": [{"product": "CCC=[NH2+]", "reaction_energy": 11.2, "barrier": 76.5, "error": 0.3}, {"product": "C=C(C)[NH3+]", "reaction_energy": 18.5, "barrier": 78.6, "error": 0.3}, {"product": "CC1C[NH2+]1", "reaction_energy": 24.9, "barrier": 80.1, "error": 0.3}, {"product": "C.C=C=[NH2+]", "reaction_energy": 55.5, "barrier": 86.5, "error": 0.3, "type": "loss of methane"}, {"product": "C.CC#[NH+]", "reaction_energy": 40.2, "barrier": 93.4, "error": 0.3, "type": "loss of methane"}, {"product": "[H][H].[NH2+]=C1CC1", "reaction_energy": 66.5, "barrier": 116.0, "error": 0.4, "type": "loss of hydrogen"}]}

{"reactant": "C#CCC(C)=[NH2+]", "reactions_kcal_mol": [{"product": "C=C=C.CC#[NH+]", "reaction_energy": 40.0, "barrier": 55.0, "error": 0.5}, {"product": "C.C#CCC#[NH+]", "reaction_energy": 47.7, "barrier": 95.6, "error": 0.4, "type": "loss of methane"}, {"product": "C#CC.CC#[NH+]", "reaction_energy": 27.3, "barrier": 100.7, "error": 0.4}]}